Easiest reactions found, calculated (gas phase, no zero-point energy; reactants and products apart; closed-shell steps only; machine-learned potential)

reaction, reaction energy, barrier (kcal/mol)
NN1[C@@H]2C=C[C@@]1(F)C2 -> NN1[C@H]2C=CC[C@]21F | -10.7 ± 0.6 | 19.6 ± 2.1
NN1[C@@H]2C=C[C@@]1(F)C2 -> NN1[C@@H]2C=C(F)C[C@@H]21 | -10.8 ± 0.6 | 22.5 ± 0.6
NN1[C@@H]2C=C[C@@]1(F)C2 -> NN1C(F)=C[C@@H]2C[C@@H]21 | -10.3 ± 0.6 | 39.7 ± 0.6
NN1[C@@H]2C=C[C@@]1(F)C2 -> N=NC1CC=C(F)C1 | -26.7 ± 0.6 | 52.0 ± 0.6
NOC(=C(Cl)Cl)C(O)Cl -> NC(Cl)(Cl)C(=O)C(O)Cl | -51.2 ± 0.7 | 27.7 ± 2.1
CC1=NC(=O)CN2C=C12 -> CC1=C2C=NCC(=O)N12 | -5.1 ± 0.7 | 9.5 ± 0.6
CC1=NC(=O)CN2C=C12 -> CC1=C=CN=CC(=O)N1 | -36.7 ± 0.6 | 42.7 ± 0.7
CC1=NC(=O)CN2C=C12 -> CC1=NC([O-])=C[N+]2=C1C2 | -16.0 ± 0.6 | 43.1 ± 0.6
CC1=NC(=O)CN2C=C12 -> C=C(O)/N=C(/C)C1=C=N1 | 17.5 ± 0.6 | 50.1 ± 0.7
CC1=NC(=O)CN2C=C12 -> C=C1NC(=O)CN2C=C12 | -8.1 ± 0.7 | 63.8 ± 0.6
C[C@@H]1N[C@](Cl)(C(=S)OO)OO1 -> CC1N=C(C(=S)OO)OO1.Cl | 5.6 ± 0.8 | 22.8 ± 0.8
C[C@@H]1N[C@](Cl)(C(=S)OO)OO1 -> C/C=N/C(Cl)(OO)C(=S)OO | 11.8 ± 0.8 | 63.9 ± 0.8
CSB1OC1C.CSCSC=S -> CSCS[C@@H]1SB(SC)O[C@@H]1C | -69.8 ± 0.8 | 19.6 ± 0.8
CSB1OC1C.CSCSC=S -> CSCSB(SC)C(C)OC=S | -27.0 ± 0.8 | 28.9 ± 0.8
CSB1OC1C.CSCSC=S -> CSCOC(C)B(SC)SC=S | -12.7 ± 0.8 | 30.6 ± 0.9
CSB1OC1C.CSCSC=S -> CS[BH-](C(C)=O)[S+](C)CSC=S | -6.4 ± 0.9 | 61.3 ± 0.8
CCOC(C)CCF -> C=CC(C)OCC.F | 13.1 ± 0.6 | 62.6 ± 0.6
CCOC(C)CCF -> C/C=C/CF.CCO | 18.2 ± 0.6 | 68.0 ± 0.6
CCOC(C)CCF -> C=CCCF.CCO | 19.7 ± 0.6 | 69.9 ± 0.6
CCOC(C)CCF -> C=C.CC(O)CCF | 17.6 ± 0.6 | 74.0 ± 0.6
C=COC(=C)CF -> C#C.CC(=O)CF | 19.2 ± 0.5 | 59.8 ± 0.5
C=COC(=C)CF -> C#CCF.CC=O | 23.2 ± 0.5 | 61.0 ± 0.5
C=COC(=C)CF -> C=C=CF.CC=O | 23.7 ± 0.5 | 67.5 ± 0.6
C=COC(=C)CF -> FC[C@@]12CC[C@@H]1O2 | 10.2 ± 0.5 | 69.9 ± 0.7
C=COC(=C)CF -> C=C(CF)CC=O | -15.9 ± 0.5 | 70.3 ± 0.5
C=COC(=C)CF -> C=C1CCC(F)O1 | -29.7 ± 0.5 | 87.3 ± 0.5
C=C(N)C(C)=C=C(Cl)CC -> CC/C(Cl)=C1\CC(N)=C1C | -9.2 ± 0.7 | 32.4 ± 0.7
C=C(N)C(C)=C=C(Cl)CC -> C=C(/C=C(/Cl)CC)C(C)=N | -13.3 ± 0.7 | 66.0 ± 0.7
C=C(N)C(C)=C=C(Cl)CC -> C=C1NC(Cl)(CC)C=C1C | -31.7 ± 0.7 | 84.4 ± 0.7
CC1=C2CCCC2S1 -> CC(=S)C1=CCCC1 | -14.2 ± 0.6 | 21.0 ± 0.6
CCC(=O)N(C)S -> CC/C(=N\C)OS | 23.2 ± 0.5 | 46.0 ± 0.6
CCC(=O)N(C)S -> CCC=O.CN=S | 48.8 ± 2.1 | 84.9 ± 0.5
CCC(=O)N(C)S -> C=NS.CCC=O | 34.8 ± 0.5 | 88.2 ± 0.5
S=C1CNCS1 -> C=[NH+]CC(=S)[S-] | 31.0 ± 0.4 | 38.7 ± 0.4
S=C1CNCS1 -> C=N.S=C1CS1 | 44.3 ± 0.4 | 56.0 ± 0.4
S=C1CNCS1 -> SC1=CNCS1 | 10.1 ± 0.4 | 62.6 ± 0.4
S=C1CNCS1 -> SC12CN1CS2 | 40.4 ± 0.4 | 78.9 ± 0.4
BSC1=C=C(O)N=C1F -> BSC1=CC(=O)N=C1F | -65.7 ± 2.1 | 14.9 ± 2.1
BSC1=C=C(O)N=C1F -> BSC1=C=C([O-])[NH+]=C1F | -10.8 ± 2.1 | 38.1 ± 2.1